Computed reactions and their energies (electronic energies, gas phase; products apart; ±0.7 kcal/mol)

COC1(F)CCC([NH2:1])=[C:2]=N1 → COC1(F)CCC(=[NH:1])[CH:2]=N1 ([1,3] hydrogen shift): broken N1–H3; formed C2–H3; ΔE -42.2 kcal/mol

NC1=[C:4]=N[C:3](F)([O:2][CH3:1])CC1 → NC1=[CH:4]N=[C:3](F)CC1.[CH2:1]=[O:2] (loss of formaldehyde): broken C1–H5, O2–C3; formed C4–H5; ΔE -24.4 kcal/mol

CO[C:1]1(F)N=C=[C:4](N)[CH2:3][CH2:2]1 → CO/[C:1](F)=N/C#[C:4]N.[CH2:2]=[CH2:3] (retro-[4+2] cycloaddition): broken C1–C2, C3–C4; ΔE 25.2 kcal/mol

CO[C:1]1([F:2])N=C=C(N)C[CH2:3]1 → CO[C:1]1=[CH:3]CC(N)=C=N1.[FH:2] (loss of hydrogen fluoride): broken C1–F2, C3–H4; formed F2–H4; ΔE 24.5 kcal/mol